Lowest calculated barriers found (electronic energies, gas phase; relative to separate molecules; products apart, ions in contact; ±3 kJ/mol)

# O=C1O[SiH2]CCC1=C=CO

| product | reaction energy (kJ/mol) | barrier (kJ/mol) | kind |
|---|---|---|---|
| O=CC1=C2CC[SiH2]OC12O | +131 | 196 |  |
| Oc1cc2c(o1)O[SiH2]CC2 | -69 | 211 |  |
| O=C/C=C1\CC[SiH2]OC1=O | -95 | 214 | [1,3] hydrogen shift |
| O=C=C(/C=C/O)CC[SiH]=O | +80 | 262 |  |
| OC=C=C1CC[SiH2]O1.[C-]#[O+] | +84 | 354 | loss of carbon monoxide |

---

# COC[N+]#CC(C)C

| product | reaction energy (kJ/mol) | barrier (kJ/mol) | kind |
|---|---|---|---|
| C=O.C=[N+]=CC(C)C | +50 | 129 | loss of formaldehyde |
| C[OH+]CN=C=C(C)C | +138 | 170 | [1,5] hydrogen shift |

---

# C[N+](C)([O-])CCC1CO1

| product | reaction energy (kJ/mol) | barrier (kJ/mol) | kind |
|---|---|---|---|
| C[N+]1(C)CCC([O-])CO1 | +45 | 117 | [1,6] shift of a group |
| C=CC1CO1.CN(C)O | +30 | 120 |  |
| CN(C)[C@@H](O)C[C@H]1CO1 | -196 | 194 |  |
| C[N+]1(C)CCC(C[O-])O1 | +33 | 202 |  |
| C[N+]1(C)CC[CH-]OCO1 | +216 | 310 | [1,5] shift of a group |

---

# C1=NC2=C(CS2)O1.P/N=C\CS

| product | reaction energy (kJ/mol) | barrier (kJ/mol) | kind |
|---|---|---|---|
| P=N[C@@H](CS)[C@@]12N=CO[C@@H]1CS2 | -171 | 67 | addition |
| P=N[C@@H](CS)[C@@H]1NC2=C(CS2)O1 | +2 | 131 | addition |
| P/N=C\[C@@H](S)[C@]12CSC1=NCO2 | -100 | 199 | addition |